Easiest reactions found, calculated (gas phase, electronic energies; reactants and products apart; closed-shell steps only; from a machine-learned potential)

Reactant: CC#CC(C)OC(C)(C)C
Product: C=C(C)C.CC#CC(C)O
Barrier: 66.9 ± 0.4 kcal/mol
Reaction energy: 16.4 ± 0.4 kcal/mol

Reactant: CC#CC(C)OC(C)(C)C
Product: C=C=C=CC.CC(C)(C)O
Barrier: 67.7 ± 0.4 kcal/mol
Reaction energy: 22.9 ± 0.5 kcal/mol

Reactant: CC#CC(C)OC(C)(C)C
Product: C=CC#CC.CC(C)(C)O
Barrier: 67.8 ± 0.4 kcal/mol
Reaction energy: 12.4 ± 0.4 kcal/mol

Reactant: CC#CC(C)OC(C)(C)C
Product: C#CC.C=COC(C)(C)C
Barrier: 89.8 ± 0.4 kcal/mol
Reaction energy: 24.1 ± 0.4 kcal/mol

Reactant: BNC(C)(C)COC=N
Product: BNC(C)(C)CO.C#N
Barrier: 68.4 ± 0.6 kcal/mol
Reaction energy: 13.9 ± 0.6 kcal/mol

Reactant: BNC(C)(C)COC=N
Product: CC(C)(C)NBOC=N
Barrier: 87.3 ± 0.7 kcal/mol
Reaction energy: -40.5 ± 0.6 kcal/mol

Reactant: CC(=C/N=O)/C=[N+](/C)[O-].NC1CP1F
Product: C/[N+]([O-])=C/C1(C)C=NOP12(F)CC2N
Barrier: 15.4 ± 1.5 kcal/mol
Reaction energy: -25.4 ± 1.1 kcal/mol

Reactant: C=C(F)CC=N
Product: C#N.C=C(C)F
Barrier: 42.1 ± 0.5 kcal/mol
Reaction energy: 6.5 ± 0.4 kcal/mol

Reactant: C=C(F)CC=N
Product: C=C(F)/C=C/N
Barrier: 62.2 ± 0.4 kcal/mol
Reaction energy: -3.8 ± 0.4 kcal/mol

Reactant: C=C(F)CC=N
Product: N=C[C@H]1C[C@@H]1F
Barrier: 69.1 ± 0.4 kcal/mol
Reaction energy: 8.7 ± 0.4 kcal/mol

Reactant: C=C(F)CC=N
Product: C=C=CC=N.F
Barrier: 71.4 ± 0.4 kcal/mol
Reaction energy: 22.6 ± 0.4 kcal/mol

Reactant: C=C(F)CC=N
Product: C#CCC=N.F
Barrier: 73.7 ± 0.4 kcal/mol
Reaction energy: 26.8 ± 0.4 kcal/mol

Reactant: C=C(F)CC=N
Product: C#CF.C=CN
Barrier: 78.6 ± 0.5 kcal/mol
Reaction energy: 58.7 ± 0.4 kcal/mol

Reactant: C/C=C/[C@]1(NC)C[C@@H]1Cl
Product: C/C=C/C(CCCl)=N\C
Barrier: 41.4 ± 2.1 kcal/mol
Reaction energy: -18.0 ± 0.6 kcal/mol

Reactant: C/C=C/[C@]1(NC)C[C@@H]1Cl
Product: CC[C@@H]1N(C)[C@]12C[C@@H]2Cl
Barrier: 79.3 ± 0.6 kcal/mol
Reaction energy: 16.2 ± 0.6 kcal/mol

Reactant: C[C@]1(O)OC[C@@]1(N)O
Product: CC(=O)C(N)(O)CO
Barrier: 37.6 ± 0.6 kcal/mol
Reaction energy: -14.8 ± 0.6 kcal/mol